Calculated relative energies of isomers, kcal/mol (gas phase, electronic energies; best shapes found; machine-learned potential)

CN1CC(CCN)CS1  0.0
C=NCC(CS)CCN  2.3 ± 0.6
CNCC(C=S)CCN  7.6 ± 0.6

---

O=[N+]([O-])Nc1ccc(CO)cc1  0.0
[O-]/[N+](O)=N\c1ccc(CO)cc1  6.6 ± 0.8
N=C1C=CC(CO)=CC1ON=O  13.2 ± 0.8
N=[N+]([O-])Oc1ccc(CO)cc1  13.7 ± 0.8

---

C#Cc1ccc(C(C)=O)cc1  0.0
C#Cc1ccc(CC=O)cc1  8.6 ± 0.4
C#Cc1ccc(C2CO2)cc1  29.6 ± 0.4

---

COc1ccc(B(O)O)cc1  0.0
COC1=CCC2(C=C1)OB2O  63.2 ± 0.8
CO[C@@]12C=C[C@@]3(B(O)O)[C@@H]1[C@@H]23  77.6 ± 0.8

---

COCCC1=CCC=CO1  0.0
COC/C=C1\OC[C@@H]2C[C@H]12  12.4 ± 0.4
COCC[C@@]12C=CC[C@@H]1O2  12.6 ± 0.4

---

C/C=N/C(C)CCC  0.0
C/C=N\C(C)CCC  3.6 ± 0.6
CC/C=C\CNCC  13.3 ± 0.6
CCCC1CN1CC  18.8 ± 0.6
[CH2-]/[N+](=C\CCC)CC  39.7 ± 0.6
CCCC1[CH-][NH+]1CC  69.1 ± 0.6

---

CNc1cc(C)co1  0.0
CNC#CC(C)C=O  38.2 ± 0.6
CNC1=C=C(C)CO1  41.9 ± 0.6
CNC#C/C(C)=C/O  42.1 ± 0.6
CN=C=C1[C@@H](C)[C@@H]1O  51.5 ± 0.6
CN=C=C1[C@@H](C)[C@H]1O  51.8 ± 0.6

---

C[C@]1(Cl)O[C@H](Cl)[C@H]2COP21  0.0
CP1[C@@H](Cl)[C@@H]2CO[C@@]1(Cl)O2  6.7 ± 0.7
CP1[C@@H]2CO[C@@]1(Cl)O[C@@H]2Cl  9.6 ± 0.7
CP(Cl)[C@@]12OC[C@@H]1[C@@H](Cl)O2  18.5 ± 0.7
CP1(Cl)=C(Cl)OCC1C=O  22.9 ± 0.7

---

CC1CNC(CO)=N1  0.0
CC1CN/C(=C\O)N1  14.9 ± 0.6
C=CCNC(=N)CO  16.1 ± 0.6
C=CCN/C(N)=C\O  29.3 ± 0.6
CC1C[NH2+]/C(=C\O)[N-]1  54.4 ± 0.6

---

C=NC1=NCNC1=O  0.0
C=N/C(C=O)=N/C=N  33.1 ± 0.6
O=C1CN=C1N1CN1  68.8 ± 0.6
C=NC(=C=O)N1CN1  78.4 ± 0.6
C=NC(=C=O)[N-][NH+]=C  79.8 ± 0.6